Calculated start, saddle point and product (gas phase, electronic energies; from a machine-learned potential, ±0.8 kcal/mol)

CC(=O)P1CCCCC12BC2 → B/C=C1/CCCCP1C(C)=O

25
reactant, positions in Å
C 2.24 1.46 -1.10
C 1.83 1.06 0.30
O 2.64 0.69 1.12
P 0.04 1.31 0.74
C -0.16 0.05 2.07
C -0.68 -1.30 1.56
C 0.05 -1.75 0.30
C -0.40 -0.98 -0.94
C -0.78 0.47 -0.65
B -1.30 1.46 -1.70
C -2.29 0.89 -0.70
H 1.94 0.67 -1.80
H 1.75 2.38 -1.41
H 3.32 1.57 -1.14
H -0.82 0.45 2.84
H 0.84 -0.06 2.51
H -0.56 -2.04 2.35
H -1.75 -1.23 1.35
H 1.13 -1.61 0.46
H -0.10 -2.82 0.13
H 0.38 -1.02 -1.71
H -1.28 -1.47 -1.37
H -1.06 2.10 -2.66
H -2.70 1.46 0.13
H -2.98 0.13 -1.07

25
transition state, 44.9 kcal/mol above the reactant
C 2.08 1.61 -0.92
C 1.68 1.15 0.46
O 2.51 0.85 1.29
P -0.13 1.18 0.91
C -0.14 -0.18 2.15
C -0.57 -1.54 1.58
C 0.09 -1.82 0.23
C -0.59 -1.03 -0.89
C -0.87 0.44 -0.56
B -1.21 1.61 -1.76
C -2.20 0.82 -1.08
H 1.82 0.84 -1.65
H 1.53 2.50 -1.20
H 3.15 1.79 -0.94
H -0.79 0.11 2.98
H 0.88 -0.23 2.54
H -0.31 -2.32 2.30
H -1.65 -1.56 1.46
H 1.15 -1.55 0.29
H 0.04 -2.88 -0.00
H 0.00 -1.08 -1.80
H -1.54 -1.52 -1.13
H -0.91 1.98 -2.85
H -1.55 2.40 -0.82
H -3.16 0.33 -0.94

25
product, -11.1 kcal/mol relative to the reactant
C 2.11 1.37 -1.05
C 1.72 0.94 0.34
O 2.54 0.58 1.15
P -0.08 1.13 0.81
C -0.16 -0.08 2.20
C -0.63 -1.49 1.84
C -0.03 -1.97 0.53
C -0.72 -1.30 -0.65
C -0.82 0.22 -0.60
B -1.60 2.40 -1.74
C -1.42 0.88 -1.62
H 1.82 0.60 -1.76
H 1.59 2.28 -1.33
H 3.19 1.52 -1.09
H -0.79 0.36 2.97
H 0.86 -0.11 2.59
H -0.37 -2.16 2.66
H -1.72 -1.51 1.76
H 1.04 -1.76 0.52
H -0.15 -3.05 0.43
H -0.21 -1.56 -1.59
H -1.73 -1.69 -0.75
H -2.00 2.87 -2.76
H -1.34 3.13 -0.83
H -1.78 0.25 -2.43

Changing bonds at start, saddle and product (Å; atoms numbered as listed): C9–B10 1.53, 1.71, 2.58; C11–H24 1.08, 1.73, 2.38; B10–H24 2.30, 1.27, 1.19


C#CCCC(=O)OC(C)=O.[BH4-] → B.C#CCCC(=O)[O-].CC=O (loss of acetaldehyde)

23
reactant, positions in Å
C 0.77 -0.98 -0.45
C -0.07 -0.02 -1.23
O 0.28 1.02 -1.72
O -1.33 -0.54 -1.43
C -2.42 0.29 -1.64
O -3.31 -0.15 -2.31
C -2.42 1.59 -0.92
C 2.12 -0.37 -0.10
C 3.05 -1.36 0.44
C 3.80 -2.20 0.86
H 0.22 -1.23 0.46
H 0.88 -1.88 -1.05
H -1.79 2.30 -1.45
H -2.01 1.47 0.09
H -3.45 1.95 -0.89
H 1.95 0.41 0.65
H 2.56 0.10 -0.98
H 4.46 -2.93 1.26
B -0.65 0.53 2.10
H -1.17 1.22 2.96
H -0.16 1.25 1.23
H 0.24 -0.17 2.58
H -1.51 -0.20 1.58

23
transition state, 18.1 kcal/mol above the reactant
C 1.26 -0.90 -0.47
C 0.28 0.19 -0.85
O 0.59 1.37 -0.79
O -0.87 -0.30 -1.22
C -2.38 0.33 -0.75
O -3.25 -0.39 -1.16
C -2.34 1.82 -0.98
C 2.62 -0.33 -0.06
C 3.55 -1.37 0.38
C 4.29 -2.25 0.76
H 0.81 -1.46 0.35
H 1.36 -1.60 -1.30
H -2.35 2.00 -2.06
H -1.47 2.28 -0.54
H -3.25 2.23 -0.54
H 2.47 0.39 0.74
H 3.06 0.22 -0.89
H 4.94 -3.01 1.10
B -1.82 0.19 1.81
H -2.75 0.83 2.22
H -0.74 0.71 1.83
H -1.86 -1.00 1.99
H -2.09 0.18 0.46

23
product, +12.0 kcal/mol relative to the reactant
C 1.76 -1.03 -0.28
C 0.56 -0.12 -0.62
O 0.80 1.10 -0.76
O -0.54 -0.71 -0.74
C -2.86 0.46 -0.66
O -3.62 -0.16 -1.34
C -2.30 1.82 -0.92
C 3.03 -0.25 0.03
C 4.18 -1.12 0.31
C 5.11 -1.85 0.53
H 1.48 -1.66 0.57
H 1.92 -1.71 -1.12
H -2.67 2.19 -1.87
H -1.20 1.75 -0.91
H -2.61 2.48 -0.10
H 2.86 0.40 0.88
H 3.26 0.40 -0.81
H 5.93 -2.50 0.73
B -3.12 0.16 1.60
H -4.04 0.91 1.41
H -2.14 0.61 2.12
H -3.36 -1.00 1.71
H -2.41 -0.04 0.29

Changing bonds at start, saddle and product (Å; atoms numbered as listed): O4–C5 1.38, 1.70, 2.60; B19–H23 1.23, 1.38, 1.50; C5–H23 3.38, 1.25, 1.17